Calculated start, saddle point and product (gas phase, electronic energies; machine-learned potential, ±2 kJ/mol)

C[C@@H](OP)[C@H](C)CS → C=CC(C)CS.OP

Reactant (Å):
C -0.85 0.41 1.70
C -0.53 -0.40 0.45
C -0.07 -1.81 0.81
S -1.30 -2.82 1.69
C 0.53 0.31 -0.38
C 0.90 -0.40 -1.68
O 0.01 1.61 -0.70
P 1.10 2.82 -0.84
H 0.04 0.53 2.31
H -1.22 1.40 1.43
H -1.61 -0.09 2.30
H -1.43 -0.48 -0.17
H 0.25 -2.37 -0.06
H 0.78 -1.76 1.49
H -2.11 -3.02 0.64
H 1.43 0.44 0.23
H 0.00 -0.59 -2.27
H 1.57 0.23 -2.26
H 1.41 -1.34 -1.49
H 0.28 3.86 -0.33
H 0.88 3.22 -2.18

Transition state (Å), 263 kJ/mol above it:
C -0.52 0.35 1.68
C -0.41 -0.58 0.49
C -0.16 -2.04 0.93
S -1.52 -2.78 1.87
C 0.72 -0.24 -0.42
C 0.69 -0.48 -1.80
O 0.29 1.78 -0.94
P 0.67 3.28 -0.51
H 0.42 0.39 2.22
H -0.76 1.36 1.35
H -1.29 0.01 2.36
H -1.33 -0.56 -0.10
H 0.07 -2.67 0.07
H 0.70 -2.08 1.60
H -2.38 -2.85 0.84
H 1.65 0.05 0.05
H -0.15 -1.04 -2.19
H 0.43 0.76 -1.87
H 1.64 -0.62 -2.31
H -0.35 4.05 -1.13
H 1.63 3.65 -1.49

Product (Å), at 48 kJ/mol:
C -0.56 -0.08 1.76
C -0.41 -0.90 0.49
C -0.10 -2.37 0.79
S -1.41 -3.25 1.69
C 0.70 -0.35 -0.37
C 0.56 0.05 -1.63
O 0.21 2.89 -0.12
P 0.64 3.94 -1.31
H 0.38 -0.08 2.32
H -0.81 0.96 1.54
H -1.33 -0.50 2.40
H -1.34 -0.85 -0.09
H 0.12 -2.91 -0.13
H 0.78 -2.44 1.43
H -2.30 -3.25 0.69
H 1.68 -0.30 0.10
H -0.40 0.01 -2.13
H 0.33 1.97 -0.38
H 1.40 0.42 -2.20
H -0.01 3.37 -2.43
H 1.90 3.40 -1.71

Changing bonds at start, saddle and product (Å; atoms numbered as listed): C5–O7 1.44, 2.13, 3.29; C6–H18 1.09, 1.28, 2.30; O7–H18 2.60, 1.38, 0.97